Lowest calculated barriers found (electronic energies, gas phase; reactants and products apart; closed-shell steps only; from a machine-learned potential)

CN1C(=N)CCC1(C)F

| product | barrier (kJ/mol) | reaction energy (kJ/mol) |
|---|---|---|
| C=C1CCC(=N)N1C.F | 169 ± 3 | 71 ± 3 |
| CC1=CCC(=N)N1C.F | 179 ± 3 | 81 ± 3 |
| CNC(C)(F)CCC#N | 327 ± 3 | 46 ± 3 |
| CNC1=NC(C)(F)CC1 | 337 ± 3 | 9 ± 3 |
| C[NH+]1C([NH-])=CCC1(C)F | 352 ± 3 | 214 ± 3 |
| CCC(C)(F)N(C)C#N | 434 ± 3 | 77 ± 3 |

* * *

CC1=C(O)OCCC1C

| product | barrier (kJ/mol) | reaction energy (kJ/mol) |
|---|---|---|
| C/C=C(/C)C(=O)O.C=C | 194 ± 2 | 54 ± 2 |
| CC(=C=O)C(C)CCO | 201 ± 2 | 67 ± 2 |
| C[C@@H]1CCOC(=O)[C@H]1C | 238 ± 2 | -71 ± 2 |
| C=COC(O)/C(C)=C/C | 380 ± 2 | 96 ± 2 |
| C=COC(O)/C(C)=C\C | 403 ± 2 | 107 ± 2 |

* * *

C[C@]1(CN)N=C(P)[C@@]1(C)P

| product | barrier (kJ/mol) | reaction energy (kJ/mol) |
|---|---|---|
| C/C(CN)=N\C(P)=C(\C)P | 146 ± 3 | -21 ± 3 |
| C[C@]1(CN)NC(=P)[C@@]1(C)P | 205 ± 3 | -8 ± 3 |
| C[C@@]1(P)[C@]2(P)NC[C@@]1(C)N2 | 257 ± 3 | 11 ± 3 |
| C/C(P)=C(\C)CN.N#CP | 259 ± 9 | 11 ± 3 |
| C[C@H](P)[C@@](C)(CN)N=C=P | 311 ± 3 | -20 ± 3 |

* * *

CCN(NC=N)C(=O)CBr

| product | barrier (kJ/mol) | reaction energy (kJ/mol) |
|---|---|---|
| CCN(/N=C/N)C(=O)CBr | 192 ± 3 | -15 ± 3 |
| C/C=N\C(=O)CBr.N=CN | 243 ± 3 | 0 ± 3 |
| C=C.N=CN/N=C(/O)CBr | 249 ± 3 | 140 ± 3 |
| C#N.CCN(N)C(=O)CBr | 279 ± 3 | 57 ± 3 |

* * *

COC(C)(C=O)NS

| product | barrier (kJ/mol) | reaction energy (kJ/mol) |
|---|---|---|
| C/C(C=O)=N/S.CO | 241 ± 2 | 53 ± 2 |
| C=C(C=O)NS.CO | 263 ± 2 | 53 ± 2 |
| CC(=O)C=O.CNS | 294 ± 2 | 33 ± 2 |

* * *

CCC(Br)(OC)SC

| product | barrier (kJ/mol) | reaction energy (kJ/mol) |
|---|---|---|
| Br.C/C=C(\OC)SC | 130 ± 3 | 84 ± 3 |
| CCC(C)(OC)SBr | 180 ± 2 | -3 ± 2 |
| CO[C@@H](SC)[C@H](C)Br | 255 ± 3 | 3 ± 2 |
| C/C=C(/Br)OC.CS | 275 ± 2 | 105 ± 2 |
| C/C=C(/Br)SC.CO | 324 ± 3 | 82 ± 2 |
| COC(C)(Br)CSC | 415 ± 2 | -3 ± 2 |

* * *

C=CCC(O)S.CS/C(S)=C\F

| product | barrier (kJ/mol) | reaction energy (kJ/mol) |
|---|---|---|
| CSC(=S)[C@@H](F)[C@@H](C)C[C@@H](O)S | 88 ± 4 | -151 ± 4 |

* * *

C[C@@H]1CN[C@@]1(F)S

| product | barrier (kJ/mol) | reaction energy (kJ/mol) |
|---|---|---|
| CC1CNC1=S.F | 120 ± 2 | -13 ± 2 |
| CC(CN)C(F)=S | 130 ± 2 | -36 ± 2 |
| CC1CN=C1F.S | 200 ± 2 | 67 ± 2 |
| CC1=C(F)NC1.S | 225 ± 2 | 119 ± 2 |
| CCCNC(F)=S | 291 ± 2 | -88 ± 2 |